Computed reactions, easiest found (gas phase, no zero-point energy; relative to separate molecules)

Reactant: C=CC(=C)OC.CCCC=C=O
Product: CCCC1CC(OC)=CCC1=O
Barrier: 139 ± 9 kJ/mol
Reaction energy: -203 ± 2 kJ/mol

Reactant: C=CC(=C)OC.CCCC=C=O
Product: C/C=C(\CC(=C=O)CCC)OC
Barrier: 237 ± 2 kJ/mol
Reaction energy: -90 ± 2 kJ/mol

---

Reactant: C=CC(=C)OC.CC(S)=C=O
Product: C=C(OC)C(C)C(=O)C(C)=S
Barrier: 69 ± 3 kJ/mol
Reaction energy: -130 ± 3 kJ/mol

Reactant: C=CC(=C)OC.CC(S)=C=O
Product: C=CC1(OC)CC([O-])=C(C)[SH+]1
Barrier: 79 ± 3 kJ/mol
Reaction energy: 15 ± 3 kJ/mol

Reactant: C=CC(=C)OC.CC(S)=C=O
Product: C=CC(CC(=O)C(C)=S)OC
Barrier: 139 ± 3 kJ/mol
Reaction energy: -105 ± 3 kJ/mol

Reactant: C=CC(=C)OC.CC(S)=C=O
Product: C=C(S)C(=O)C(C)C(=C)OC
Barrier: 163 ± 3 kJ/mol
Reaction energy: -110 ± 3 kJ/mol

Reactant: C=CC(=C)OC.CC(S)=C=O
Product: C=C=CCC(C)(S)C(=O)OC
Barrier: 199 ± 3 kJ/mol
Reaction energy: -124 ± 3 kJ/mol

---

Reactant: C=CN(C)C.CC(=O)C(C)=C=O
Product: C=C(OC(C)N(C)C)C(C)=C=O
Barrier: 142 ± 4 kJ/mol
Reaction energy: 1 ± 4 kJ/mol

Reactant: C=CN(C)C.CC(=O)C(C)=C=O
Product: C=C(C(C)=O)C(=O)C(C)N(C)C
Barrier: 181 ± 4 kJ/mol
Reaction energy: -63 ± 4 kJ/mol

Reactant: C=CN(C)C.CC(=O)C(C)=C=O
Product: C=C(OCCN(C)C)C(C)=C=O
Barrier: 233 ± 4 kJ/mol
Reaction energy: 24 ± 4 kJ/mol

---

Reactant: C=CN(C)C.CC(O)=C=O
Product: CC(=O)C(=O)C(C)N(C)C
Barrier: 60 ± 3 kJ/mol
Reaction energy: -192 ± 3 kJ/mol

Reactant: C=CN(C)C.CC(O)=C=O
Product: C=C(O)C(=O)C(C)N(C)C
Barrier: 164 ± 3 kJ/mol
Reaction energy: -173 ± 3 kJ/mol